[R]C1C=CCC1 with hydroxylamine (addition): calculated barriers against R (electronic energies, gas phase; relative to separate molecules; closed-shell steps only; lowest routes found; ±3 kJ/mol)

R = silyl: NO.[SiH3]C1C=CCC1 → ON[C@@H]1CC[C@@H]([SiH3])C1

barrier, kJ/mol
FC1C=CCC1.NO → ON[C@@H]1CC[C@@H](F)C1: 197
NC(=O)C1C=CCC1.NO → NC(=O)[C@@H]1CC[C@@H](NO)C1: 204
CC(=O)NC1C=CCC1.NO → CC(=O)N[C@@H]1CC[C@@H](NO)C1: 205
CCC1C=CCC1.NO → CC[C@@H]1CC[C@@H](NO)C1: 229
NO.[SiH3]C1C=CCC1 → ON[C@@H]1CC[C@@H]([SiH3])C1: 232
CSC1C=CCC1.NO → CS[C@@H]1CC[C@@H](NO)C1: 238